Computed activation energies (gas phase, no zero-point energy; relative to separate molecules; closed-shell steps only)

CC(C)(N)C#N.ON1CPSC1
* CC(C)(N)C(=N)P1CN(O)CS1, barrier 40.1 ± 0.8 kcal/mol
* CC(C)(N)C(=N)ON1CPSC1, barrier 50.4 ± 0.8 kcal/mol
* CC(C)(N)/C=N/P1CN(O)CS1, barrier 58.7 ± 0.8 kcal/mol


CC1=CCC=C(C)C1(C)N
* C[C@@]1(N)[C@]2(C)C=CC[C@]12C, barrier 61.7 ± 0.7 kcal/mol
* C[C@@]1(N)[C@@]2(C)C=CC[C@@]12C, barrier 65.1 ± 0.7 kcal/mol
* CC1=CCC[C@@]2(C)C[C@@]12N, barrier 85.7 ± 2.1 kcal/mol
* CC1=CCC=C(C)C1CN, barrier 101.5 ± 2.1 kcal/mol
* C/C=C/C/C=C(/C)C(C)=N, barrier 102.3 ± 0.7 kcal/mol


N#Cc1ccc(/C=C\CBr)cc1
* N#CC1=CC/C(=C\C=C\Br)C=C1, barrier 51.8 ± 0.8 kcal/mol
* N#CC1=CC/C(=C\C=C/Br)C=C1, barrier 55.2 ± 0.9 kcal/mol


N=C1OCO1.O=C(F)C1C=N1
* O[C@@](F)(N=C1OCO1)[C@H]1C=N1, barrier 42.2 ± 0.8 kcal/mol
* O[C@@](F)(N=C1OCO1)[C@@H]1C=N1, barrier 45.5 ± 0.8 kcal/mol
* O=C(F)C1=NC1NC1OCO1, barrier 48.1 ± 0.8 kcal/mol
* NC1(N2C=C2C(=O)F)OCO1, barrier 50.7 ± 0.8 kcal/mol